Calculated reactions (gas phase, no zero-point energy; relative to separate molecules; from a machine-learned potential, ±0.9 kcal/mol)

C/C=C\C=N\O.O=NCC1CN1

| product | barrier (kcal/mol) |
|---|---|
| C=C[C@@H](/C=N/O)ONC[C@H]1CN1 | 26.2 |
| C[C@@H](C/C=N/O)O/N=C/[C@@H]1CN1 | 30.0 |